Easiest reactions found, calculated (gas phase, electronic energies; relative to the pair in contact; products in contact; closed-shell steps only; machine-learned potential)

Reactions of NC1CN1.[NH4+]
→ N.[NH3+]C1CN1: barrier 1.5 ± 0.3 kcal/mol, energy change -1.1 ± 0.3 kcal/mol  (hydrogen transfer between molecules)

* * *

Reactions of C[S+](O)CCBr.O
→ C[SH+]O.OCCBr: barrier 74.7 ± 0.5 kcal/mol, energy change 23.0 ± 0.5 kcal/mol

* * *

Reactions of C#CCC1CN1.C=[NH2+]
→ C#CC/C=[NH+]\CCN: barrier 22.7 ± 0.6 kcal/mol, energy change -52.4 ± 0.6 kcal/mol

* * *

Reactions of C=[NH2+].O=CC1CN1
→ C=N.O=CC1C[NH2+]1: barrier 0.8 ± 0.5 kcal/mol, energy change -1.4 ± 0.5 kcal/mol  (hydrogen transfer between molecules)

* * *

Reactions of O=[N+]=O.c1csc(C2CN2)c1
→ O=[N+]1O[C@@H]2C=C[C@@]1([C@@H]1CN1)S2: barrier 14.0 ± 0.8 kcal/mol, energy change 9.6 ± 0.8 kcal/mol  ([4+2] cycloaddition)
→ N#[O+].O=S1C=CC=C1C1CN1: barrier 52.8 ± 0.9 kcal/mol, energy change -5.9 ± 0.8 kcal/mol  (substitution at oxygen)

* * *

Reactions of C[S-].ClC1CN1
→ C1=NC1.CS.[Cl-]: barrier 10.4 ± 0.4 kcal/mol, energy change -10.7 ± 0.4 kcal/mol  (loss of chloride)
→ CSCC=N.[Cl-]: barrier 19.6 ± 0.4 kcal/mol, energy change -48.0 ± 0.4 kcal/mol
→ CSC1CN1.[Cl-]: barrier 22.7 ± 0.4 kcal/mol, energy change -34.2 ± 0.4 kcal/mol  (substitution at carbon)
→ [CH]NCSC.[Cl-]: barrier 37.2 ± 0.4 kcal/mol, energy change -16.0 ± 0.4 kcal/mol
→ CSNC[CH-]Cl: barrier 40.3 ± 0.5 kcal/mol, energy change 19.4 ± 0.4 kcal/mol
→ C1=CN1.CS.[Cl-]: barrier 42.7 ± 0.5 kcal/mol, energy change 27.9 ± 0.4 kcal/mol  (loss of chloride)

* * *

Reactions of C#CC1CN1.C=[NH2+]
→ C#CC1C[NH2+]1.C=N: barrier 0.8 ± 0.5 kcal/mol, energy change -1.0 ± 0.5 kcal/mol  (hydrogen transfer between molecules)
→ [NH3+]CC=C=C1CN1: barrier 34.4 ± 0.5 kcal/mol, energy change -1.0 ± 0.5 kcal/mol  (addition)
→ C#C/C=[NH+]/CCN: barrier 47.6 ± 0.5 kcal/mol, energy change -25.2 ± 0.5 kcal/mol
→ C[NH2+]C=C=C1CN1: barrier 50.4 ± 0.5 kcal/mol, energy change 5.2 ± 0.5 kcal/mol  (addition)
→ C#CC[NH+]=C.C=N: barrier 71.5 ± 0.5 kcal/mol, energy change -7.4 ± 0.5 kcal/mol

* * *

Reactions of CC(=O)C1CN1.[N-]=[N+]=[N-]
→ C[C@@]1([C@H]2CN2)[N-]N=NO1: barrier 29.9 ± 0.7 kcal/mol, energy change 28.7 ± 0.7 kcal/mol  ([3+2] cycloaddition)
→ CC(=O)C([NH-])CN=[N+]=[N-]: barrier 35.9 ± 0.7 kcal/mol, energy change 23.4 ± 0.7 kcal/mol

* * *

Reactions of C=[NH2+].CS(=O)C1CN1
→ C=N.CS(=O)C1C[NH2+]1: barrier 1.4 ± 0.6 kcal/mol, energy change -0.2 ± 0.6 kcal/mol  (hydrogen transfer between molecules)
→ CS(=O)C1CC[NH2+]N1: barrier 57.0 ± 2.1 kcal/mol, energy change -23.8 ± 0.6 kcal/mol

* * *

Reactions of CC#CC1CN1.C[O-]
→ CO/C(C)=[C-]\C1CN1: barrier 10.2 ± 0.6 kcal/mol, energy change 1.5 ± 0.6 kcal/mol  (addition)
→ CO.C[C-]=C=C1CN1: barrier 12.1 ± 0.6 kcal/mol, energy change 11.4 ± 0.6 kcal/mol  (hydrogen transfer between molecules)
→ C/[C-]=C(\OC)C1CN1: barrier 16.1 ± 0.6 kcal/mol, energy change 1.2 ± 0.6 kcal/mol  (addition)

* * *

Reactions of BrC1CN1.C[O-]
→ CO.[Br-].[C]1CN1: barrier 1.1 ± 0.4 kcal/mol, energy change -23.5 ± 0.5 kcal/mol  (loss of bromide)

* * *

Reactions of CC(=O)C1CN1.C[S-]
→ C=C([O-])C1CN1.CS: barrier 13.7 ± 0.6 kcal/mol, energy change 6.0 ± 0.6 kcal/mol  (hydrogen transfer between molecules)